Isomers, calculated energies in kJ/mol (electronic energies, gas phase; best shapes found; machine-learned potential, ±2 kJ/mol)

C/C(=C/O)C1(C)CCCN1C  0
C=NC(C)(CCC)/C(C)=C\O  64
C=NCCC/C(C)=C(\C)CO  81

COc1ccc(CC=[NH2+])cc1  0
C=[NH+]Cc1ccc(OC)cc1  47
C/[O+]=C1\C=CC(CC=N)=CC1  103
COC1=CCC2(C=C1)CC=[NH+]2  171

C=C/C(=C\Cl)SS  0
SSC1=CCC1Cl  27
SSC1=CC1CCl  128
SS[C]/C=C\CCl  142

C=C/C(C=C=CC)=N/O  0
C=C/C(C=C=CC)=[NH+]\[O-]  29
CC=C=CC1(NO)C=C1  201

C[C@H]1CN=N[C@@]1(C)O  0
C[C@H]1CN=N[C@]1(C)O  0
CC(=O)C(C)CN=N  33
C[C@@H](C=[N+]=[N-])[C@H](C)O  75
C[C@H]1[C@H](N=N)[C@@]1(C)O  116
C/C([O-])=C(\C)C[NH+]=N  175
C=C1ONNCC1C  195

CC(=O)CC=[NH2+]  0
C=C(O)C(C)=[NH2+]  4
CC(=[NH2+])C(C)=O  13
C=C(N)C(C)=[OH+]  69
CC(=N)C(C)=[OH+]  82

CCC1=CC(C(=N)F)OC1=O  0
C/C=C1\CC(C(=N)F)OC1=O  11
CC[C@]12C[C@H](OC1=O)C(F)=N2  34

C/C=N\C(=O)C(C)C  0
C=C/N=C(\O)C(C)C  30
C/C=N\C(O)=C(C)C  62
C/C=N\[C@]1(O)C[C@H]1C  125

[NH2+]=CCC(F)(F)F  0
CC(=[NH2+])C(F)(F)F  7
CC1(F)[NH2+]C1(F)F  160

[NH2+]=C1CCCC1O  0
O/C=C1/CCC[NH2+]1  45
CCCC(=[NH2+])C=O  88
CC/C=C(/N)C=[OH+]  130